[3,3] sigmatropic shift, calculated (gas phase, no zero-point energy; closed-shell steps only; ±0.6 kcal/mol)

(barrier; kcal/mol)
C=N[C@@H]1C[C@@H](CO)[C@]1(Br)C=O → OCC1C/C=N/CO/C=C\1Br: 35.1
C#CCN(N)C(C)=O → C=C=CO/C(C)=N/N: 49.7
C#C[C@@]1(N=C=O)C[C@@H]1C → CC1CC1=C=COC#N: 55.1
CC1C=CSSC1=O → C[C@@H]1C(=S)O[C@H]1C=S: 66.5
C=C(C#N)C(=C=C=O)CC → C=C=C=NC(=O)C#CCC: 57.1
C=C(CC(=O)Cl)C(=O)OC#N → O=C=NCC(=C=O)CC(=O)Cl: 27.3
NC(=O)CC1C=C1 → C=C(N)OC1C=C1: 48.5
C#CCN(N)C(C)=O → C=C=CO/C(C)=N\N: 52.5
C=C=CC(C)(CC)N=C → C#CCC/N=C(/C)CC: 34.6
C#CCOC(=C)OCC=C → C#CCOC(=O)CCC=C: 26.1